[1,2] shift of a group, calculated (electronic energies, gas phase; closed-shell steps only; from a machine-learned potential)

barrier, reaction energy in kcal/mol
- CC(C)(C)[CH+]Cl → C[C+](C)C(C)Cl: 0 ± 1, -9 ± 1
- CC(C)(C)[CH+]c1ccccc1 → C[C+](C)C(C)c1ccccc1: 11 ± 1, -1 ± 1
- CC(C)(C)[CH+]c1ccc(F)cc1 → C[C+](C)C(C)c1ccc(F)cc1: 13 ± 1, +8 ± 1
- C[C@@]1(Br)SN[C@H](F)C1=S → CC1=C([S-])C(F)N[S+]1Br: 33 ± 2, +9 ± 1
- O=C1NC2=C(F)[C@@H]1SC[C@H]2O → O=C1N[C][C@]2(F)[C@H](O)CS[C@H]12: 35 ± 1, -2 ± 1
- CC1CC(=O)NSC1=O → CC1CC(=O)[NH+]([S-])C1=O: 37 ± 1, +28 ± 1
- OC(CCl)N=S → O/C=[N+](\[S-])CCl: 37 ± 2, -18 ± 2
- CCCN1CC(O)SN1 → CCCN1CC(O)S1=N: 47 ± 2, +12 ± 1
- CSP[C@@H](Br)[C@H](C)O → CS[PH](Br)=CC(C)O: 49 ± 1, +14 ± 1
- CC(O)(CCl)PCF → C=[PH](F)C(C)(O)CCl: 54 ± 1, -6 ± 1
- C/C(=N\O)C(=S)Br → C[C]N(O)C(=S)Br: 65 ± 1, +46 ± 1
- C[C@@H]1[C@H](CO)CCN[C@H]1C → [CH2-][NH+]1CC(CO)C(C)C1C: 90 ± 2, +65 ± 1